Addition, calculated (gas phase, no zero-point energy; relative to separate molecules; closed-shell steps only)

(reaction energy; kcal/mol)
C=CC(=C)C.CS(=O)(=O)CBr>>C=C[C@@H](C)C[C@H](Br)S(C)(=O)=O  -20.4 ± 0.8
C=COC.O=C(O)CBr>>COC(C)O/C(O)=C\Br  +6.7 ± 0.6
BrCc1ccccc1.C=CC=C>>C=C/C=C/C1(CBr)C=CCC=C1  +11.0 ± 0.8
C1=CCC=C1.FCCBr>>F[C@@H](CBr)[C@H]1C=CCC1  -21.7 ± 0.6
C1=CCC=C1.FC(F)CBr>>FC(F)(CBr)C1C=CCC1  -24.8 ± 0.7
C1=CCC=C1.ClCCBr>>Cl[C@@H](CBr)[C@H]1C=CCC1  -21.2 ± 0.6
C=CC(=C)OC.CC(=O)NCBr>>C=CC(C)(OC)OC(=C)NCBr  +13.1 ± 0.8
C#CCCBr.CCO>>CCO/C=C/CCBr  -32.4 ± 0.6
BrCC1CO1.C=CC(=C)OC>>CO/C(C)=C/C[C@@H](Br)[C@@H]1CO1  -19.6 ± 0.8
BrCBr.C#[N+][O-]>>O/N=C\C(Br)Br  -32.5 ± 0.4
C#N.Cc1ccc(CBr)cc1>>C=NC1C=C(CBr)C=CC1=C  +30.3 ± 0.8
CC1=CC2ON12.COC(C)N=S>>CO/C(C)=N/S[C@@]1(C)C[C@H]2ON21  -67.4 ± 2.2
BrCc1ccncc1.C=CC=C>>C/C=C\Cc1cc(CBr)ccn1  -24.7 ± 0.8
C=CC=C.CCCBr>>C=CCCC(Br)CC  -22.7 ± 0.6
BrCC1CO1.C=CC(=C)OC>>C/C=C(\C[C@@H]1O[C@H]1CBr)OC  -24.8 ± 0.8